Loss of dimethylamine, calculated barrier and reaction energy (gas phase, electronic energies; products apart; closed-shell steps only)

barrier, reaction energy in kJ/mol
CNCNP | CNC.N=P | 269 ± 1 | +104 ± 1
CNCC(C=N)(NC)OC | CNC.CNCC(=O)C=N | 298 ± 3 | +35 ± 3
CN[C@@H](C)[C@](C)(N)N(C)C | CNC.CNC(C)C(C)=N | 240 ± 3 | +42 ± 3
C=CC(=N)N(C)C | C=CC#N.CNC | 250 ± 2 | +58 ± 2
CN(C)C(N)(CO)NO | CNC.N/C(CO)=N\O | 203 ± 3 | +5 ± 3
C/N=C/C(N)(Br)CNC | C/N=C/C(=N)Br.CNC | 443 ± 3 | +105 ± 3